[2+2] cycloaddition, calculated barrier and reaction energy (gas phase, no zero-point energy; relative to separate molecules; closed-shell steps only)

(barrier, reaction energy; kcal/mol)
C=CN(C)C.O=CC1=CC(=O)OC1=O | CN(C)[C@H]1CO[C@]12C=C(C=O)C(=O)O2 | 46 ± 2 | 5 ± 1
C=COC.O=C1C=C(C(F)(F)F)C(=O)O1 | CO[C@H]1C[C@H]2C(=O)OC(=O)[C@]21C(F)(F)F | 26 ± 1 | -24 ± 1
C#N.O=C1C=C(CO)C(=O)O1 | O=C1OC(=O)[C@]2(CO)C=N[C@H]12 | 74 ± 1 | 8 ± 1
C=CO.O=C1C=CC(=O)O1 | O=C1OC(=O)[C@H]2C[C@H](O)[C@@H]12 | 45 ± 2 | -19 ± 1
C#CC1=CC(=O)OC1=O.C=P(C)(C)C | C#CC1=CC2(CP(C)(C)(C)O2)OC1=O | -8 ± 1 | -28 ± 1
C=CC#N.OCCC=C=S | N#CC1C/C(=C\CCO)S1 | 35 ± 2 | -28 ± 1